Hydrogen shift, carried by another molecule: 4 computed examples (electronic energies, gas phase; reactants and products apart; closed-shell steps only; ±0.6 kcal/mol)

barrier, reaction energy in kcal/mol
C=CO.OCCC1CN1 | CC=O.OCCC1CN1 | 24.2 | -9.3
CS(=O)(=O)C1CN1.NO | CS(=O)(=O)C1CN1.[NH3+][O-] | 49.0 | 24.5
C#CC1CN1.C#[N+][O-] | C#CC1CN1.[C-]#[N+]O | 60.0 | 14.7
C#[N+][O-].FC1CN1 | FC1CN1.[C-]#[N+]O | 68.1 | 14.7